Calculated relative energies of isomers, kcal/mol (gas phase, no zero-point energy; best shapes found; machine-learned potential, ±0.8 kcal/mol)

| isomer | energy |
|---|---|
| CC(=O)CC(C)CC(S)=C=O | 0.0 |
| C[C@@H]1CO[C@](C)(C(S)=C=O)C1 | 3.3 |
| C[C@@H]1CO[C@](C)(OC#CS)C1 | 35.2 |
| C=C(C)CC(C)(O)OC#CS | 44.4 |
| C[C@@H]1CO[C@](C)([O+]=C=C[S-])C1 | 54.3 |